Easiest computed reactions found for CC(=O)OC#N, by partner (gas phase, no zero-point energy; reactants and products apart; ±3 kJ/mol)

formonitrile oxide: CC(=O)Oc1ncno1, barrier 63 kJ/mol, ΔE -262 kJ/mol
boron trifluoride: CC(=O)O/C(F)=N/B(F)F, barrier 113 kJ/mol, ΔE -2 kJ/mol
ethanol: CCOC(C)=O.N#CO, barrier 70 kJ/mol, ΔE -41 kJ/mol
methanethiol: CSC(C)(O)OC#N, barrier 167 kJ/mol, ΔE -18 kJ/mol
1,3-butadiene: CC(=O)OC1=NCC=CC1, barrier 109 kJ/mol, ΔE -173 kJ/mol
vinyl alcohol: CC(O)(CC=O)OC#N, barrier 72 kJ/mol, ΔE -74 kJ/mol
pyridine: CC(=O)OC1=N[C@H]2C=C[C@@H]1N=C2, barrier 159 kJ/mol, ΔE 9 kJ/mol
water: CC(=O)O.N#CO, barrier 100 kJ/mol, ΔE -25 kJ/mol
phosphaethene: CC(=O)CPN=C=O, barrier 97 kJ/mol, ΔE -234 kJ/mol
methylamine: CNC(C)(O)OC#N, barrier 112 kJ/mol, ΔE -45 kJ/mol
hydrogen cyanide: CC(=O)/N=C\OC#N, barrier 161 kJ/mol, ΔE -2 kJ/mol
dimethylborane: CB(C)/N=C/OC(C)=O, barrier 27 kJ/mol, ΔE -234 kJ/mol
acetic acid: CC(=O)OC(C)(O)OC#N, barrier 46 kJ/mol, ΔE -17 kJ/mol
hydrogen bromide: CC(=O)Br.N=C=O, barrier 68 kJ/mol, ΔE -95 kJ/mol